Isomers, calculated energies in kJ/mol (electronic energies, gas phase; best shapes found)

C[C@H]1C[C@]1(C)CNC=O  0
C=NCC(C)(C)C(C)=O  18 ± 3
C=C1OCNCC1(C)C  27 ± 3
C=C1CNCOC(C)C1  45 ± 3
C[C@@]12CNCO[C@]1(C)C2  67 ± 3
C=NC[C@@]1(C)C[C@@]1(C)O  101 ± 3
C=NCO[C@]1(C)C[C@H]1C  145 ± 3
C=C1CC1(C)CNCO  166 ± 3

C=CC1(N=C)OCCC=C1O  0
C=NC(=C\C)/C(O)=C\CC=O  3 ± 3
C=CC(=N/C)/C(O)=C\CC=O  8 ± 3
C=C[C@@]12OCC=C[C@]1(O)N2C  71 ± 3

C[C@H]1O[C@@H](C)[C@@H](O)O1  0
C[C@@H]1OCCO[C@@H]1O  35 ± 1
C=COC(C)C(O)O  66 ± 1

C[C@@H]1C=CN([C@@H](F)N(C)C)C1  0
CC(C)=C/C=N/C(F)N(C)C  22 ± 3
C=C(C)C/C=N/C(F)N(C)C  43 ± 3

C[Si@H]1[C@@H]2CC[C@H]1SS2  0
C[Si@@H]1C=CC[C@@H]1SS  28 ± 2
C=[SiH]C1CCCSS1  150 ± 2

C/C(=C1\NCOP1)C(C)(C)C  0
C=C(/C(=N\C)PO)C(C)(C)C  21 ± 3
C=N/C(PO)=C(\C)C(C)(C)C  50 ± 3
C=N/C(=[PH+]/[O-])C(C)C(C)(C)C  60 ± 3